Calculated reactions (gas phase, electronic energies; relative to the pair in contact; ±0.7 kcal/mol)

C[C:1](=O)NC#N.[O-][N+]([O-])=[CH2:2]>>C[C:1]([O-])(NC#N)[CH2:2][N+](=O)[O-]
formed C1–C2
barrier 27.5 kcal/mol, ΔE 15.9 kcal/mol

CC(=O)NC#[N:1].[O-][N+]([O-])=[CH2:2]>>CC(=O)NC#[N+:1][CH2:2]N([O-])[O-]
formed N1–C2
barrier 51.1 kcal/mol, ΔE 32.6 kcal/mol